[1,4] shift of a group, calculated barrier and reaction energy (gas phase, no zero-point energy; closed-shell steps only)

barrier, reaction energy in kcal/mol
C=C[CH+]CCO | [CH2+]/C=C\CCO | 27.1 ± 0.2 | 1.3 ± 0.2
CSNC(C)=C=O | C/C([O-])=C(/C)[NH+]=S | 47.5 ± 0.5 | -18.9 ± 0.5
C=C[CH+]CF | [CH2+]/C=C/CF | 69.8 ± 0.4 | 0.0 ± 0.3
C=C/C(C)=[O+]/C(C)=O | C=C[C]O/C(C)=[O+]\C | 100.4 ± 0.4 | 66.0 ± 0.3